Isomers by computed energy, kcal/mol (electronic energies, gas phase; best shapes found; machine-learned potential, ±0.6 kcal/mol)

CC1(CCl)CNCS1 ≈ CCC1(Cl)CNCS1 < C=NCC(S)(Cl)CC
0, 0, 17

CN/C(C)=N/OS(C)=O < C/N=C(\C)NOS(C)=O < [CH2-][S+](O)ON/C(C)=N/C
0, 10, 38

CNC=C=C(C)O < CC=C=C(O)NC < CNC#CC(C)O
0, 2, 9

CCC1COC=C1C=N < CC/C(C)=C(\C=N)C=O < C=C(CC)C(C=N)C=O < CC[C@@H]1CO[C][C@@H]1C=N
0, 2, 8, 48

CC(C)=CCN=C=O < CC(C)=C1CNC1=O < CC(C)C(=C=O)C=N < CC(C)=C1CN=C1O
0, 6, 14, 21

NSCN(CO)CCCl < OCN(CCCl)C[NH2+][S-] < NSC[NH+](CO)C[CH-]Cl
0, 16, 59

CC(=O)CP(N)O < C=C(C)OP(N)O < C=C(O)CP(N)O
0, 3, 14

NC(O)(N=[SiH2])C(O)O < NC(=O)C(O)ON[SiH3] < N=C(O)C(O)ON[SiH3] < N[C@@]1(O)[C@H](O)ON1[SiH3]
0, 5, 20, 28

Cc1ccnn1C < C=C1CC=NN1C < C=NC(=C)CC=N < C=C1C=C[N-][NH+]1C
0, 27, 29, 56

O=C1C=C(F)CS1 < Oc1cc(F)cs1 < O=C=C/C(F)=C\S < O=C=CC1(F)CS1 < O=C=CC(F)C=S < OC1=C=C(F)CS1
0, 10, 32, 33, 36, 53